Loss of ammonia, calculated reaction energy and barrier (gas phase, electronic energies; products apart; closed-shell steps only; from a machine-learned potential, ±0.6 kcal/mol)

(reaction energy, barrier; kcal/mol)
BC1=CONC1N>>Bc1cnoc1.N  -11.3  44.6
CN[C@H](N)[C@](C)(N)C(C)=O>>C/N=C/C(C)(N)C(C)=O.N  12.5  55.8
CNNC(N)CN>>CN/N=C/CN.N  6.8  55.2
CCC=C=C=CC(N)CC>>C/C=C\C=C=C=CCC.N  10.6  76.0
NC(N)(O)OCO>>N.NC(=O)OCO  -12.1  39.5
CNNC(N)CN>>CN/N=C\CN.N  6.5  57.7
NCCC1=CCCC1>>C=CC1=CCCC1.N  10.8  64.6
C[SiH2]C(C)NCN>>C=NC(C)[SiH2]C.N  10.1  58.5
CC(N)(N)/C=C(\F)CN>>C=C(N)/C=C(\F)CN.N  11.3  72.1
CC(F)(ON)ONCN>>C=NOC(C)(F)ON.N  7.1  55.9
N[C@H]1CCCC[C@H]1NS>>N.SNC1C=CCCC1  16.6  76.5
CCC(=C1CC1)C(C)N>>C=CC(CC)=C1CC1.N  12.6  70.9